Easiest reactions found, calculated (electronic energies, gas phase; reactants and products apart; ±3 kJ/mol)

{"reactant": "O=C(F)CCO.c1ccoc1", "reactions_kj_mol": [{"product": "OCC[C@@]1(F)O[C@H]2C=C[C@@H]1O2", "barrier": 155, "reaction_energy": 72, "type": "[4+2] cycloaddition"}, {"product": "OC/C=C(/F)OC1C=COC1", "barrier": 220, "reaction_energy": 114, "type": "addition"}, {"product": "O=C(F)CCOC1CC=CO1", "barrier": 242, "reaction_energy": -19, "type": "addition"}]}


{"reactant": "CCC(=O)F.c1ccoc1", "reactions_kj_mol": [{"product": "CC[C@@]1(F)O[C@@H]2C=C[C@H]1O2", "barrier": 139, "reaction_energy": 63, "type": "[4+2] cycloaddition"}, {"product": "C/C=C(/F)OC1C=COC1", "barrier": 212, "reaction_energy": 114, "type": "addition"}, {"product": "C/C=C(\\F)OC1C=COC1", "barrier": 213, "reaction_energy": 112, "type": "addition"}, {"product": "CCC(=O)[C@@H]1C=CO[C@@H]1F", "barrier": 217, "reaction_energy": 15}, {"product": "CCC(=O)c1ccco1.F", "barrier": 237, "reaction_energy": -3}, {"product": "C[C@@H](C(=O)F)[C@@H]1C=CCO1", "barrier": 246, "reaction_energy": -14, "type": "addition"}, {"product": "O=C(F)CCC1C=CCO1", "barrier": 283, "reaction_energy": -16, "type": "addition"}]}


{"reactant": "NC(=O)CC(=O)F.c1ccoc1", "reactions_kj_mol": [{"product": "NC(=O)C[C@@]1(F)O[C@H]2C=C[C@@H]1O2", "barrier": 139, "reaction_energy": 51, "type": "[4+2] cycloaddition"}, {"product": "N[C@@]1(CC(=O)F)O[C@@H]2C=C[C@H]1O2", "barrier": 178, "reaction_energy": 76, "type": "[4+2] cycloaddition"}, {"product": "NC(=O)/C=C(/F)OC1CC=CO1", "barrier": 185, "reaction_energy": 74, "type": "addition"}, {"product": "NC(=O)/C=C(\\F)OC1C=COC1", "barrier": 204, "reaction_energy": 105, "type": "addition"}, {"product": "N=C(CC(=O)F)OC1C=COC1", "barrier": 208, "reaction_energy": 65, "type": "addition"}, {"product": "NC(=O)[C@@H](C(=O)F)[C@H]1C=CCO1", "barrier": 240, "reaction_energy": -16, "type": "addition"}]}


{"reactant": "NN.O=C(F)CC(F)F", "reactions_kj_mol": [{"product": "NNC(O)(F)CC(F)F", "barrier": 107, "reaction_energy": -46, "type": "addition"}]}


{"reactant": "NCCC(=O)F.NN", "reactions_kj_mol": [{"product": "F.NCCC(=O)NN", "barrier": 109, "reaction_energy": -54}, {"product": "NCCC(O)(F)NN", "barrier": 117, "reaction_energy": -43, "type": "addition"}]}


{"reactant": "COC(=O)CC(=O)F.NN", "reactions_kj_mol": [{"product": "COC(=O)CC(=O)NN.F", "barrier": 80, "reaction_energy": -67}, {"product": "COC(=O)CC(O)(F)NN", "barrier": 99, "reaction_energy": -57, "type": "addition"}, {"product": "CO.NNC(=O)CC(=O)F", "barrier": 137, "reaction_energy": -8}, {"product": "COC(O)(CC(=O)F)NN", "barrier": 147, "reaction_energy": -18, "type": "addition"}]}


{"reactant": "COCC(=O)F.NN", "reactions_kj_mol": [{"product": "COCC(=O)NN.F", "barrier": 93, "reaction_energy": -65}, {"product": "COCC(O)(F)NN", "barrier": 147, "reaction_energy": -48, "type": "addition"}, {"product": "CNN.O=C(F)CO", "barrier": 313, "reaction_energy": -27}]}


{"reactant": "NN.O=C(F)CC1CO1", "reactions_kj_mol": [{"product": "F.NNC(=O)CC1CO1", "barrier": 72, "reaction_energy": -60}]}